Calculated reactions, lowest barriers found (gas phase, no zero-point energy; products apart, ions in contact; closed-shell steps only; from a machine-learned potential)

{
 "reactant": "CCCN(C)N(C)Cl",
 "reactions_kcal_mol": [
  {
   "product": "C=NCCC.CNCl",
   "barrier": 97.8,
   "reaction_energy": 5.5,
   "error": 0.6
  }
 ]
}

---

{
 "reactant": "CO/C(Br)=C/NO",
 "reactions_kcal_mol": [
  {
   "product": "COC(O)(Br)C=N",
   "barrier": 40.3,
   "reaction_energy": -50.2,
   "error": 0.5,
   "type": "[1,3] shift of a group"
  },
  {
   "product": "COC(Br)[C]NO",
   "barrier": 61.0,
   "reaction_energy": 19.7,
   "error": 0.5,
   "type": "[1,2] hydrogen shift"
  },
  {
   "product": "COC(Br)/C=[NH+]/[O-]",
   "barrier": 70.1,
   "reaction_energy": -4.3,
   "error": 0.5,
   "type": "[1,4] hydrogen shift"
  },
  {
   "product": "COC(Br)=C=N.O",
   "barrier": 71.5,
   "reaction_energy": -9.8,
   "error": 0.5,
   "type": "loss of water"
  },
  {
   "product": "CBr.O=C=CNO",
   "barrier": 74.4,
   "reaction_energy": 9.2,
   "error": 0.6,
   "type": "loss of bromomethane"
  }
 ]
}

---

{
 "reactant": "CC1=CC1(Br)CF",
 "reactions_kcal_mol": [
  {
   "product": "Br.C=C1C=C1CF",
   "barrier": 31.7,
   "reaction_energy": 31.9,
   "error": 0.5,
   "type": "loss of hydrogen bromide"
  },
  {
   "product": "C=C(C)/C(Br)=C/F",
   "barrier": 52.9,
   "reaction_energy": -23.6,
   "error": 2.1
  }
 ]
}

---

{
 "reactant": "C=C([C@H](C)S)[C@@H](S)NC",
 "reactions_kcal_mol": [
  {
   "product": "C=C([C@H](C)S)[C@@H]([S-])[NH2+]C",
   "barrier": 29.1,
   "reaction_energy": 16.4,
   "error": 0.6,
   "type": "[1,3] hydrogen shift"
  },
  {
   "product": "CN[C@H](S)[C@]1(C)S[C@H]1C",
   "barrier": 49.4,
   "reaction_energy": -7.3,
   "error": 0.6
  },
  {
   "product": "C/C(=C\\S)C(C)S.C=N",
   "barrier": 60.1,
   "reaction_energy": 14.6,
   "error": 0.6
  },
  {
   "product": "C=CC(S)NC.CC=S",
   "barrier": 87.8,
   "reaction_energy": 25.4,
   "error": 0.6
  }
 ]
}

---

{
 "reactant": "C=C(C)C(Cl)(N=N)NC",
 "reactions_kcal_mol": [
  {
   "product": "CNC(Cl)=C(C)C.N#N",
   "barrier": 11.7,
   "reaction_energy": -54.1,
   "error": 0.6,
   "type": "loss of nitrogen"
  },
  {
   "product": "C=C(C)/C(N=N)=N/C.Cl",
   "barrier": 22.1,
   "reaction_energy": 12.3,
   "error": 0.6,
   "type": "loss of hydrogen chloride"
  },
  {
   "product": "C=C(C)/C(N=N)=[NH+]/C.[Cl-]",
   "barrier": 22.5,
   "reaction_energy": 7.0,
   "error": 0.6,
   "type": "dissociation"
  },
  {
   "product": "C=C(C)[C-](Cl)[NH2+]C.N#N",
   "barrier": 23.4,
   "reaction_energy": -3.5,
   "error": 0.6,
   "type": "loss of nitrogen"
  },
  {
   "product": "C=N.CC(C)=C(Cl)N=N",
   "barrier": 55.8,
   "reaction_energy": 16.1,
   "error": 0.7
  },
  {
   "product": "C=C1CNNC1(Cl)NC",
   "barrier": 61.5,
   "reaction_energy": -8.8,
   "error": 2.1
  }
 ]
}

---

{
 "reactant": "COC#CC(=N)N=N",
 "reactions_kcal_mol": [
  {
   "product": "COC=C=C=N.N#N",
   "barrier": 10.3,
   "reaction_energy": -59.2,
   "error": 0.6,
   "type": "loss of nitrogen"
  },
  {
   "product": "COC#C[C]N.N#N",
   "barrier": 19.5,
   "reaction_energy": -22.7,
   "error": 0.6,
   "type": "loss of nitrogen"
  },
  {
   "product": "CNC(=C=C=O)N=N",
   "barrier": 66.1,
   "reaction_energy": -33.4,
   "error": 0.6,
   "type": "[1,5] shift of a group"
  }
 ]
}

---

{
 "reactant": "C=CC(C)(S)CNCO",
 "reactions_kcal_mol": [
  {
   "product": "C=CC(C)(S)CN.C=O",
   "barrier": 41.5,
   "reaction_energy": 17.7,
   "error": 0.6,
   "type": "loss of formaldehyde"
  },
  {
   "product": "C=C.CC(=S)CNCO",
   "barrier": 54.8,
   "reaction_energy": 22.5,
   "error": 2.1,
   "type": "loss of ethylene"
  },
  {
   "product": "C=CC(C)(S)CN=C.O",
   "barrier": 56.0,
   "reaction_energy": 11.7,
   "error": 0.6,
   "type": "loss of water"
  },
  {
   "product": "C=CC(C)=S.CNCO",
   "barrier": 99.5,
   "reaction_energy": 17.8,
   "error": 0.6
  }
 ]
}

---

{
 "reactant": "C=C(C)SC(S)S",
 "reactions_kcal_mol": [
  {
   "product": "CC(C)=S.S=CS",
   "barrier": 26.8,
   "reaction_energy": 8.8,
   "error": 0.5
  },
  {
   "product": "C=C(C)SC=S.S",
   "barrier": 48.1,
   "reaction_energy": 12.0,
   "error": 0.5,
   "type": "loss of hydrogen sulfide"
  },
  {
   "product": "C[C@@H]1CS[C@H](S)S1",
   "barrier": 55.8,
   "reaction_energy": -20.1,
   "error": 0.5
  },
  {
   "product": "C=C(C)C(S)SS",
   "barrier": 69.9,
   "reaction_energy": -7.9,
   "error": 0.5
  }
 ]
}